Calculated reactions (gas phase, no zero-point energy; relative to separate molecules; closed-shell steps only)

**CNC(=O)/N=C\CO**
* CN/C(O)=N/C1CO1, Ea = 121 ± 2 kJ/mol
* CNC1(O)N=CCO1, Ea = 143 ± 2 kJ/mol
* CN/C(O)=N/C=C/O, Ea = 151 ± 2 kJ/mol  ([1,5] hydrogen shift)
* CN.O=C1N=CCO1, Ea = 165 ± 2 kJ/mol  (loss of methylamine)
* C/N=C(O)\N=C/CO, Ea = 202 ± 2 kJ/mol  ([1,3] hydrogen shift)
* C=N.O=C=NCCO, Ea = 215 ± 2 kJ/mol
* CNC1=NCC(O)O1, Ea = 239 ± 2 kJ/mol


**CC[C@H](CBr)[C@@H](C)O**
* Br.C=C(CC)C(C)O, Ea = 242 ± 3 kJ/mol  (loss of hydrogen bromide)
* C=CC(CC)CBr.O, Ea = 296 ± 2 kJ/mol  (loss of water)
* C/C=C(/CC)CBr.O, Ea = 297 ± 2 kJ/mol  (loss of water)
* CC=O.CCCCBr, Ea = 378 ± 2 kJ/mol  (loss of acetaldehyde)
* C.CCC(C=O)CBr, Ea = 384 ± 2 kJ/mol  (loss of methane)


**C/N=C(/CO)C(C)(Cl)C(N)N**
* CN/C(CO)=C(/C)Cl.N=CN, Ea = 148 ± 3 kJ/mol
* C=N/C(CO)=C(\C)C(N)N.Cl, Ea = 218 ± 3 kJ/mol  (loss of hydrogen chloride)
* C/N=C(/CO)C(C)(Cl)C=N.N, Ea = 246 ± 3 kJ/mol  (loss of ammonia)
* CN=C=C(C)C(N)=[NH2+].CO.[Cl-], Ea = 427 ± 9 kJ/mol


**NCCC1(CBr)C=C1O**
* Br.C=C(C=C=O)CCN, Ea = 106 ± 3 kJ/mol  (loss of hydrogen bromide)
* NCCC(C=C=O)CBr, Ea = 257 ± 3 kJ/mol
* NCCC1(CBr)CC1=O, Ea = 287 ± 3 kJ/mol


**CC1C=CN2C=C1O2.CCSC1=NC1**
* CCSC1=N[C@H]1[C@H]1CN2C=C(O2)[C@@H]1C, Ea = 366 ± 4 kJ/mol  (addition)


**C=C=CC1SS1.CC(N)C1=NN1**
* CC(N)C1=NN1C/C=C/C1SS1, Ea = 101 ± 4 kJ/mol  (addition)


**BCB(O)C#C.CN(C)/C=N/N**
* BCB(O)C(=C)C(N=N)N(C)C, Ea = 115 ± 4 kJ/mol  (addition)
* BCB(O)/C=C/C(N=N)N(C)C, Ea = 121 ± 4 kJ/mol  (addition)


**CC(N)Cn1cc(F)c(=O)[nH]1**
* CC(N)Cn1cc(F)c(O)n1, Ea = 208 ± 3 kJ/mol  ([1,3] hydrogen shift)
* C[C@H]1CN2NC(=O)[C@H](F)[C@H]2N1, Ea = 250 ± 3 kJ/mol
* C[C@H](N)C[N+]1=C[C@@H](F)C([O-])=N1, Ea = 269 ± 3 kJ/mol  (hydrogen shift)
* C.N=CCn1cc(F)c(=O)[nH]1, Ea = 382 ± 9 kJ/mol  (loss of methane)